Loss of isocyanic acid, calculated barrier (gas phase, electronic energies; closed-shell steps only; machine-learned potential, ±3 kJ/mol)

(barrier; kJ/mol)
NC(=O)N1C=CNC=C1>>C1=CNC=CN1.N=C=O  210
NC(=O)ON1CC(O)CC1=O>>N=C=O.O=C1CC(O)CN1O  224
CC1=N[C@@H](N)[C@H](SC(N)=O)C1>>CC1=N[C@@H](N)[C@H](S)C1.N=C=O  227
NC(=O)N1C=CNC=C1>>C1=CNCC=N1.N=C=O  298
N=C(O)C1(N)CN1>>N=C=O.NC1CN1  362
COC1=CCC(C(N)=O)C1=N>>COC1=CCCC1=N.N=C=O  390